Loss of water, calculated reaction energy (gas phase, electronic energies; products apart; closed-shell steps only; from a machine-learned potential, ±0.5 kcal/mol)

(reaction energy; kcal/mol)
CC[C@H](C)OC(=O)[C@H](C)O → C=CC(=O)OC(C)CC.O: 15
BC(=C)C(C)CO → BC(=C)C(=C)C.O: 8
CC1NC/C1=N\O → C/C=N/CC#N.O: -41
C[SiH2]CC(N)(O)CF → C[SiH2]CC(=N)CF.O: 12
O[C@H]1[C@@H]2BC[C@H]1[C@@H]2O → O.O=CC1C=CBC1: -14
C=NC(N=C)N(N)O → C=NC(N=C)N=N.O: -14
CCC1(C(N)O)CC1 → CCC1(C=N)CC1.O: 10
CC(O)(F)CF → C/C(F)=C/F.O: 27
CC1(C)CCC1(O)O → CC1(C)CC=C1O.O: 22
CCCC(=C=O)C(C)(C)O → C=C(C)C(=C=O)CCC.O: 12